Addition: 6 computed examples (electronic energies, gas phase; relative to separate molecules; machine-learned potential, ±0.04 eV)

(reaction energy, barrier; eV)
FC1=CNNC1.NC1CCC=N1 | N[C@H]1CC[C@H]([C@@]2(F)C=NNC2)N1 | -1.54 | 0.93
C1=NCCC1.C=C=C/C=N\C | C#C[C@H](/C=N\C)[C@H]1CCCN1 | -0.44 | 1.19
C1=COCCO1.CN1CC(=N)N1 | CN1CC(NC2COCCO2)=N1 | -0.88 | 1.51
SC1CCNS1.c1nnns1 | S[C@H]1CCN([C@@H]2NN=NS2)S1 | -0.17 | 1.82
C#CC(=S)CC.C[SiH2]C#N | CCC(=S)/C=C/N=C=[SiH]C | +0.49 | 1.97
N/C=C/C(=O)O.SN=C1CCC1 | N[C@H](C=C(O)O)[C@@H]1CC/C1=N/S | +0.14 | 2.13